Computed reactions and barriers (electronic energies, gas phase; reactants and products apart; closed-shell steps only)

CC[C@H]1C[C@@H:1]([OH:2])[O:3][C@@H](C)O1>>CC[C@@H](C[CH:1]=[O:2])O[C@H](C)[OH:3]
broken C1–O3, O2–H4; formed O3–H4
energy change 9.1 ± 0.4 kcal/mol   activation energy 48.0 ± 0.4 kcal/mol

CC[C@H]1C[C@@H](O)[O:1][C@@H:2]([CH3:3])O1>>CCC(CC(O)[OH:1])O[CH:2]=[CH2:3]
broken O1–C2, C3–H4; formed O1–H4
energy change 19.3 ± 0.4 kcal/mol   activation energy 68.2 ± 0.4 kcal/mol

C[C@@H]1O[C@H](O)C[C@H:2]([CH2:1]C)[O:3]1>>C[C@H](O[C@H](O)C/[CH:2]=[CH:1]/C)[OH:3]
broken C1–H4, C2–O3; formed O3–H4
energy change 12.7 ± 0.4 kcal/mol   activation energy 69.9 ± 0.4 kcal/mol

CC[C@H:1]1C[C@@H](O)O[C@@H:2](C)[O:3]1>>CC[CH2:1]CC(O)O[C:2](C)=[O:3]
broken C1–O3, C2–H4; formed C1–H4
energy change -11.4 ± 0.4 kcal/mol   activation energy 94.8 ± 2.1 kcal/mol

C[C@@H]1O[C@H](O)[CH2:3][C@H:2]([CH2:1]C)O1>>C[C@H](O[C@H](O)[CH3:3])O/[CH:2]=[CH:1]/C
broken C1–H4, C2–C3; formed C3–H4
energy change 19.9 ± 0.4 kcal/mol   activation energy 114.2 ± 0.4 kcal/mol


N/[CH:1]=C/C(O)=[C:2]=O>>N[CH:1]1C=C(O)[C:2]1=O
formed C1–C2
energy change -10.6 ± 0.5 kcal/mol   activation energy 18.3 ± 0.5 kcal/mol

OC(/[CH:2]=C/[NH2:1])=[C:3]=[O:4]>>OC1=[C:3]([OH:4])[CH:2]1C=[NH:1]
broken N1–H5; formed C2–C3, O4–H5
energy change 33.9 ± 0.5 kcal/mol   activation energy 63.1 ± 0.5 kcal/mol

N/[CH:1]=[CH:2]/C([OH:3])=[C:4]=O>>N[CH:1]1[CH2:2]C(=[O:3])[C:4]1=O
broken O3–H5; formed C1–C4, C2–H5
energy change -12.6 ± 0.5 kcal/mol   activation energy 63.4 ± 0.5 kcal/mol


C[C@@H:1]1[C@@H:2]([NH2:3])[C@:4]1([SiH3])[OH:5]>>C/[CH:1]=[C:4](/[SiH3])[CH:2]=[NH:3].[OH2:5]
broken C1–C2, N3–H6, C4–O5; formed O5–H6
energy change -4.9 ± 0.5 kcal/mol   activation energy 49.8 ± 0.5 kcal/mol

C[C@@H]1[C@@H:1](N)[C@:2]1([SiH3])[OH:3]>>CC([CH2:1]N)[C:2]([SiH3])=[O:3]
broken C1–C2, O3–H4; formed C1–H4
energy change -14.6 ± 0.5 kcal/mol   activation energy 51.6 ± 0.6 kcal/mol

C[C@@H:1]1[C@@H](N)[C@@:2]1(O)[SiH3:3]>>C[CH2:1]C(N)[C:2](O)=[SiH2:3]
broken C1–C2, Si3–H4; formed C1–H4
energy change 8.7 ± 0.5 kcal/mol   activation energy 61.4 ± 2.1 kcal/mol

C[C@@H:1]1[C@@H:2](N)[C@@:3]1(O)[SiH3]>>C/[C:1](=[CH:2]\N)[CH:3](O)[SiH3]
broken C1–H4, C2–C3; formed C3–H4
energy change -7.7 ± 0.5 kcal/mol   activation energy 63.9 ± 0.5 kcal/mol

C[C@@H:1]1[C@@H](N)[C@:2]1([SiH3])[OH:3]>>C[CH2:1]C(N)[C:2]([SiH3])=[O:3]
broken C1–C2, O3–H4; formed C1–H4
energy change -15.5 ± 0.5 kcal/mol   activation energy 74.3 ± 0.5 kcal/mol

C[C@H]1[C@H:1]([NH2:2])[C@:3]1(O)[SiH3]>>C[C@@H]([CH:1]=[NH:2])[C@@H:3](O)[SiH3]
broken C1–C3, N2–H4; formed C3–H4
energy change -8.5 ± 0.5 kcal/mol   activation energy 84.6 ± 0.5 kcal/mol


C[C@@H]1[C@@](C)(O)[C@@H:3]([OH:4])[N:1]1C=[NH:2]>>C[C@H]([C@@](C)(O)[CH:3]=[O:4])/[N:1]=C/[NH2:2]
broken N1–C3, O4–H5; formed N2–H5
energy change -8.0 ± 0.7 kcal/mol   activation energy 12.9 ± 0.7 kcal/mol

C[C@@H]1[C@@](C)(O)[C@@H:2]([OH:3])[N:1]1C=N>>C[C@H]([C@@](C)(O)[CH:2]=[O:3])[NH:1]C=N
broken N1–C2, O3–H4; formed N1–H4
energy change -8.8 ± 0.7 kcal/mol   activation energy 47.6 ± 0.7 kcal/mol

C[C@]1(O)[C@@H](O)[N:2](C=[NH:3])[C@@H:1]1C>>C[C@]1(O)[C@@H](O)[N:2]=C[NH:3][C@@H:1]1C
broken C1–N2; formed C1–N3
energy change -17.3 ± 0.7 kcal/mol   activation energy 76.2 ± 0.7 kcal/mol

C[C@H]1N(C=N)[C@H:1]([OH:2])[C@:3]1(C)[OH:4]>>CC(N(C=N)[CH:1]=[O:2])[C-:3](C)[OH2+:4]
broken C1–C3, O2–H5; formed O4–H5
energy change 57.2 ± 0.7 kcal/mol   activation energy 76.2 ± 0.8 kcal/mol


C1CC[NH:1]SC1.S=[CH:2]OCCl>>[S-][CH:2](OCCl)[NH+:1]1CCCCS1
formed N1–C2
energy change 6.6 ± 0.8 kcal/mol   activation energy 14.1 ± 0.8 kcal/mol

C1CNS[CH2:1]C1.S=[CH:2][O:3]CCl>>ClC[OH:3].S=[CH:2][CH:1]1CCCNS1
broken C1–H4, C2–O3; formed C1–C2, H4–O3
energy change 0.8 ± 0.8 kcal/mol   activation energy 86.2 ± 0.8 kcal/mol

C1CN[S:2][CH2:1]C1.S=[CH:3]OCCl>>S=[C:3](OCCl)[CH2:1]CCCN[SH:2]
broken C1–S2, C3–H4; formed C1–C3, S2–H4
energy change -6.8 ± 0.8 kcal/mol   activation energy 102.1 ± 0.8 kcal/mol


C[SiH2]/[CH:4]=C(\C)[CH:3](C)[CH2:2][CH3:1]>>C[SiH2][CH2:4]/C(C)=[CH:3]/C.[CH2:1]=[CH2:2]
broken C1–H5, C2–C3; formed C4–H5
energy change 26.5 ± 0.6 kcal/mol   activation energy 58.8 ± 0.6 kcal/mol

CCC(C)/C(=C/[SiH2:2][CH3:3])[CH3:1]>>CCC(C)C(C=[SiH2:2])=[CH2:1].[CH4:3]
broken C1–H4, Si2–C3; formed C3–H4
energy change 49.2 ± 0.6 kcal/mol   activation energy 79.7 ± 0.6 kcal/mol

CCC(C)/[C:1]([CH3:2])=[CH:3]/[SiH2]C>>CCC(C)[C:1]#[C:3][SiH2]C.[CH4:2]
broken C1–C2, C3–H4; formed C2–H4
energy change 22.7 ± 0.6 kcal/mol   activation energy 114.1 ± 0.6 kcal/mol


O=C1C[C@:1]2(O)[CH2:2][C@H:3]1[O:4]2>>O=C(C[C:1](O)=[CH2:2])[CH:3]=[O:4]
broken C1–O4, C2–C3
energy change -4.2 ± 0.3 kcal/mol   activation energy 37.3 ± 0.6 kcal/mol

O=C1C[C@@:1]2(O)[CH2:2][C@@H:3]1[O:4]2>>O=C(C[C:1](O)=[O:4])[CH:3]=[CH2:2]
broken C1–C2, C3–O4
energy change -28.3 ± 0.3 kcal/mol   activation energy 45.5 ± 0.3 kcal/mol

O=C1C[C@@:1]2([OH:2])O[C@@H]1[CH2:3]2>>O=C1C[C:1](=[O:2])OC1[CH3:3]
broken C1–C3, O2–H4; formed C3–H4
energy change -36.2 ± 0.3 kcal/mol   activation energy 72.7 ± 0.3 kcal/mol

O=[C:1]1[CH2:2][C@]2(O)C[C@H:3]1[O:4]2>>O=[C:1]=[C:3]1CC(O)([OH:4])[CH2:2]1
broken C1–C2, C3–O4, C3–H5; formed C2–C3, O4–H5
energy change 6.9 ± 0.4 kcal/mol   activation energy 75.6 ± 0.4 kcal/mol


CC1=C(O)[CH2:1][C:2]2(C)[O:3][N:4]12>>C/C(C(O)=[CH2:1])=[N:4]/[C:2](C)=[O:3]
broken C1–C2, O3–N4
energy change -42.7 ± 0.6 kcal/mol   activation energy 14.3 ± 2.1 kcal/mol

CC1=[C:1](O)CC2(C)[O:2][N:3]12>>CC1=[N:3][C@]2(C)C[C@@:1]1(O)[O:2]2
broken O2–N3; formed C1–O2
energy change -20.2 ± 0.6 kcal/mol   activation energy 17.2 ± 2.1 kcal/mol

CC1=C(O)[CH2:1]C2(C)[O:2][N:3]12>>CC1=[N:3]C(C)([OH:2])[CH:1]=C1O
broken C1–H4, O2–N3; formed O2–H4
energy change -44.3 ± 0.6 kcal/mol   activation energy 25.7 ± 2.1 kcal/mol